[1,3] hydrogen shift: 6 computed examples (electronic energies, gas phase; closed-shell steps only; machine-learned potential)

(barrier, reaction energy; kJ/mol)
CC1=CC(N)SN=C1O>>CC1=CC(N)SNC1=O  154 ± 3  -17 ± 3
CCC(C)[O-]>>[CH2-]C(O)CC  164 ± 1  102 ± 1
CC([O-])c1ccc(C(F)(F)F)cc1>>[CH2-]C(O)c1ccc(C(F)(F)F)cc1  167 ± 4  105 ± 4
C=NC(C)CC(C)=C=CS>>C=NC(C)C/C(C)=C\C=S  190 ± 3  -78 ± 3
C=C(C#CC)NO>>CC#C/C(C)=N\O  219 ± 2  -68 ± 2
CC(C)(CO)CC(=N)N>>CC(C)(C=C(N)N)CO  269 ± 3  57 ± 3